Isomers, calculated energies in kJ/mol (gas phase, electronic energies; best shapes found; ±2 kJ/mol)

isomer,energy
CN=C1COC1,0
CNC1=COC1,41
CN1CC12CO2,100

isomer,energy
COC(C)C(Br)=C=C=O,0
CO[C@@]1(C)C(=C=O)[C@H]1Br,26
C=C(OC)C(Br)C#CO,77

isomer,energy
C=CC1([Si-]=[NH2+])CC1,0
C=C[C@@]12C[C@@H]1[Si@H]2N,23
C/C=C1/CC1[SiH]=N,94

isomer,energy
N/P=C/C(N)=O,0
N=[PH]=CC(N)=O,109
[O-]C1=CP[NH2+]N1,250
NP/C=C1\NO1,344
NP[C@@H]1[C@H]2ON21,418

isomer,energy
N/C=C/N=C/F,0
[C-]#[N+]CC(N)F,7
N[C@@H](F)[C@@H]1C=N1,87
F[C@@H]1N[C@@H]2N[C@@H]21,124

isomer,energy
C=C1CN(C)C(=O)C1=C,0
C=C1C=[N+](C)C([O-])=C1C,80
CN1CC2=C(CC2)C1=O,95
C=C1C[N+](=C)C([O-])=C1C,96
C#CC(=O)N(C)CC=C,178

isomer,energy
CN(C#CCO)[SiH2]O,0
C[N+](=C=CCO)[SiH2][O-],90
CN(C#CCO)O[SiH3],299

isomer,energy
C=C1OC(=O)[BH-]([NH3+])S1,0
CC(=O)SBC(N)=O,32
C=C(O)SBC(N)=O,72
C=C1OC(N)(O)BS1,109
C=C(O)SBC(=N)O,123

isomer,energy
O=S1(=O)CC[SiH2]CC1,0
CC1[SiH2]CCS1(=O)=O,8
O=S1(=O)CCC([SiH3])C1,53
C=CS(=O)(=O)CC[SiH3],130
CC=S1(=O)CC[SiH2]O1,131
O=S1(O)=CC[SiH2]CC1,210
C=C[SH]1(=O)CC[SiH2]O1,290
C=CS(=O)(O)=CC[SiH3],331

isomer,energy
O=CC1=C(Br)CC=C1,0
O=CC1C=CC=C1Br,20
BrC12CC=CC1=CO2,185
O=CC1=C[C@@H]2C[C@]12Br,203
O=C[C@@]12C=C[C@]1(Br)C2,203